Loss of hydrogen chloride, calculated reaction energy and barrier (gas phase, no zero-point energy; products apart; closed-shell steps only; from a machine-learned potential, ±0.6 kcal/mol)

(reaction energy, barrier; kcal/mol)
CCOC(Cl)CCCF → CCO/C=C/CCF.Cl: +20.3, 39.5
O=C1[C@@H](Cl)N[C@]1(Cl)COCCl → Cl.O=C1C(COCCl)=NC1Cl: +15.5, 38.7
O=C1[C@@H](Cl)N[C@]1(Cl)COCCl → Cl.O=C1C=NC1(Cl)COCCl: +16.8, 40.6
CCC(Cl)(Br)CCOC → C/C=C(/Br)CCOC.Cl: +17.4, 54.0
NON1C[C@@H](Cl)[C@@H]1Cl → Cl.NON1CC=C1Cl: +23.9, 77.5
CCC1(Cl)CCC(F)=C1Br → CCC1=CCC(F)=C1Br.Cl: +17.2, 41.2
O=C=C1C[C@@H](Cl)C[C@@H]1F → Cl.O=C=C1CC=CC1F: +18.2, 56.9
CCPC(O)(Cl)Br → CC/P=C(/O)Br.Cl: +13.9, 41.0
CCO[C@@H](C)[C@](C)(Cl)C[SiH2]O → CCOC(C)/C(C)=C/[SiH2]O.Cl: +18.8, 50.1
CCC1(Cl)CCC(F)=C1Br → C/C=C1/CCC(F)=C1Br.Cl: +19.2, 41.0
CC[C@@]1(Cl)CNN[C@@H]1C → CCC1=CNNC1C.Cl: +17.4, 57.7
C=C(CC)C(C)(Cl)CN → C=C(CC)C(=C)CN.Cl: +18.5, 46.5
CN1CSC1(Cl)CCl → CN1CS/C1=C\Cl.Cl: +16.9, 21.4
CC(=N)C(=O)C(=O)Cl → CC1=NC(=O)C1=O.Cl: +19.1, 56.9
CS/C=C\SC(C)(O)Cl → CS/C=C\SC(C)=O.Cl: -0.7, 26.3